Computed reactions, easiest found (gas phase, electronic energies; relative to separate molecules; products apart, ions in contact; closed-shell steps only; from a machine-learned potential)

{
 "reactant": "CC1=C(N)C1=S.CCBN",
 "reactions_kcal_mol": [
  {
   "product": "CCB(N)SC1=C(N)C1C",
   "reaction_energy": -23.7,
   "barrier": 32.1,
   "error": 0.7,
   "type": "addition"
  },
  {
   "product": "CCB(N)NC1=C(C)C1=S.[H][H]",
   "reaction_energy": -23.0,
   "barrier": 40.2,
   "error": 0.7
  },
  {
   "product": "CCB(N)C1(C)C(N)=C1S",
   "reaction_energy": -8.7,
   "barrier": 46.9,
   "error": 0.7,
   "type": "addition"
  },
  {
   "product": "CCB(N)C1(N)C(C)=C1S",
   "reaction_energy": -11.0,
   "barrier": 53.6,
   "error": 0.7,
   "type": "addition"
  }
 ]
}

{
 "reactant": "N=C/C(O)=C(\\N)F",
 "reactions_kcal_mol": [
  {
   "product": "N/C=C(\\[O-])C(=[NH2+])F",
   "reaction_energy": 7.7,
   "barrier": 19.4,
   "error": 0.5,
   "type": "[1,4] hydrogen shift"
  },
  {
   "product": "N=C(F)/C(O)=C\\N",
   "reaction_energy": -6.2,
   "barrier": 35.6,
   "error": 0.5,
   "type": "[1,5] hydrogen shift"
  },
  {
   "product": "NC1(F)NC=C1O",
   "reaction_energy": 20.2,
   "barrier": 59.2,
   "error": 0.5,
   "type": "ring closure (ring of 4)"
  },
  {
   "product": "N=CC(O)C(=N)F",
   "reaction_energy": -1.8,
   "barrier": 71.3,
   "error": 0.5,
   "type": "[1,3] hydrogen shift"
  },
  {
   "product": "N=C=C(O)C(=N)F.[H][H]",
   "reaction_energy": 41.1,
   "barrier": 79.9,
   "error": 0.5,
   "type": "loss of hydrogen"
  }
 ]
}

{
 "reactant": "C[C@@H](CO)[C@H](N)F",
 "reactions_kcal_mol": [
  {
   "product": "CC(C=N)CO.F",
   "reaction_energy": 16.3,
   "barrier": 48.4,
   "error": 0.5,
   "type": "loss of hydrogen fluoride"
  },
  {
   "product": "C/C(=C/N)CO.F",
   "reaction_energy": 20.5,
   "barrier": 50.9,
   "error": 0.5,
   "type": "loss of hydrogen fluoride"
  },
  {
   "product": "C=C(C)C(N)F.O",
   "reaction_energy": 13.9,
   "barrier": 73.8,
   "error": 0.5,
   "type": "loss of water"
  },
  {
   "product": "C[C-](CO)C([NH3+])F",
   "reaction_energy": 71.3,
   "barrier": 78.3,
   "error": 0.5,
   "type": "[1,3] hydrogen shift"
  },
  {
   "product": "C/C(=C\\F)CO.N",
   "reaction_energy": 25.8,
   "barrier": 81.2,
   "error": 0.5,
   "type": "loss of ammonia"
  },
  {
   "product": "C=O.CCC(N)F",
   "reaction_energy": 21.4,
   "barrier": 96.7,
   "error": 0.5,
   "type": "loss of formaldehyde"
  },
  {
   "product": "CCCO.N=CF",
   "reaction_energy": 24.3,
   "barrier": 109.2,
   "error": 0.5
  }
 ]
}

{
 "reactant": "CC1=CCO1",
 "reactions_kcal_mol": [
  {
   "product": "C=CC(C)=O",
   "reaction_energy": -26.5,
   "barrier": 28.1,
   "error": 0.2,
   "type": "ring opening"
  },
  {
   "product": "CC1=[O+][CH-]C1",
   "reaction_energy": 46.2,
   "barrier": 66.5,
   "error": 0.2,
   "type": "[1,2] hydrogen shift"
  },
  {
   "product": "C#CC.C=O",
   "reaction_energy": 21.6,
   "barrier": 76.6,
   "error": 0.2,
   "type": "retro-[2+2] cycloaddition"
  }
 ]
}

{
 "reactant": "C/C(=C/O)C1=NCC=N1",
 "reactions_kcal_mol": [
  {
   "product": "C/C(C=O)=C1\\N=CCN1",
   "reaction_energy": 1.1,
   "barrier": 7.3,
   "error": 0.6,
   "type": "[1,5] hydrogen shift"
  },
  {
   "product": "CC(=C=NCC=N)C=O",
   "reaction_energy": 32.1,
   "barrier": 56.7,
   "error": 0.6
  }
 ]
}

{
 "reactant": "CC#CC(C)(N=N)OC",
 "reactions_kcal_mol": [
  {
   "product": "CC=C=C(C)OC.N#N",
   "reaction_energy": -54.4,
   "barrier": 12.8,
   "error": 0.6,
   "type": "loss of nitrogen"
  },
  {
   "product": "C=O.CC=C=C(C)N=N",
   "reaction_energy": 9.6,
   "barrier": 51.0,
   "error": 0.6,
   "type": "loss of formaldehyde"
  },
  {
   "product": "C=C=C1N(N)C1(C)OC",
   "reaction_energy": 26.3,
   "barrier": 58.5,
   "error": 0.7
  },
  {
   "product": "C=C(C#CC)N=N.CO",
   "reaction_energy": 16.8,
   "barrier": 72.4,
   "error": 0.6,
   "type": "loss of methanol"
  },
  {
   "product": "C=C=C=C(C)N=N.CO",
   "reaction_energy": 24.2,
   "barrier": 76.2,
   "error": 0.7,
   "type": "loss of methanol"
  }
 ]
}

{
 "reactant": "C[C@@]12N=C[C@@H]1C2=C=C=O",
 "reactions_kcal_mol": [
  {
   "product": "CC1=NC=CC1=C=C=O",
   "reaction_energy": -57.6,
   "barrier": 1.9,
   "error": 0.7,
   "type": "ring opening"
  }
 ]
}

{
 "reactant": "O=CN1CC1CO",
 "reactions_kcal_mol": [
  {
   "product": "O[C@@H]1OC[C@H]2CN21",
   "reaction_energy": 0.4,
   "barrier": 42.3,
   "error": 0.5
  },
  {
   "product": "OCC1CN=CO1",
   "reaction_energy": -15.8,
   "barrier": 43.5,
   "error": 0.5,
   "type": "[1,3] shift of a group"
  },
  {
   "product": "O/C=N\\C=C/CO",
   "reaction_energy": -5.7,
   "barrier": 55.3,
   "error": 0.5
  },
  {
   "product": "O/C=C\\C/N=C/O",
   "reaction_energy": -9.1,
   "barrier": 56.5,
   "error": 0.5
  },
  {
   "product": "C=C(CO)/N=C\\O",
   "reaction_energy": -7.0,
   "barrier": 56.9,
   "error": 0.5
  },
  {
   "product": "O=C=NCCCO",
   "reaction_energy": -25.4,
   "barrier": 61.0,
   "error": 0.6
  },
  {
   "product": "C=O.O=CN1CC1",
   "reaction_energy": 24.0,
   "barrier": 89.6,
   "error": 0.5,
   "type": "loss of formaldehyde"
  }
 ]
}

{
 "reactant": "COC/[NH+]=C/S",
 "reactions_kcal_mol": [
  {
   "product": "C[OH+]C/N=C/S",
   "reaction_energy": 25.9,
   "barrier": 36.4,
   "error": 0.4,
   "type": "[1,3] hydrogen shift"
  },
  {
   "product": "C=O.C=[NH+]CS",
   "reaction_energy": 12.9,
   "barrier": 44.0,
   "error": 0.4,
   "type": "loss of formaldehyde"
  },
  {
   "product": "COC/N=C/[SH2+]",
   "reaction_energy": 39.7,
   "barrier": 55.4,
   "error": 0.4,
   "type": "[1,3] hydrogen shift"
  },
  {
   "product": "C/[NH+]=C/S.C=O",
   "reaction_energy": -0.4,
   "barrier": 100.2,
   "error": 2.1,
   "type": "loss of formaldehyde"
  }
 ]
}

{
 "reactant": "C/C(=C/P)C(C)C",
 "reactions_kcal_mol": [
  {
   "product": "CC(C)C1(C)CP1",
   "reaction_energy": -4.1,
   "barrier": 50.1,
   "error": 2.1
  },
  {
   "product": "C.C/C=C(\\C)C=P",
   "reaction_energy": 14.8,
   "barrier": 73.6,
   "error": 0.5,
   "type": "loss of methane"
  }
 ]
}

{
 "reactant": "C=C(C#CO)OCCC",
 "reactions_kcal_mol": [
  {
   "product": "C=C=C=CO.CCC=O",
   "reaction_energy": 6.4,
   "barrier": 48.0,
   "error": 0.4
  },
  {
   "product": "CCCOC(C)=C=C=O",
   "reaction_energy": -31.1,
   "barrier": 48.5,
   "error": 0.4,
   "type": "[1,5] hydrogen shift"
  },
  {
   "product": "CCCOC1=C([C]O)C1",
   "reaction_energy": 49.1,
   "barrier": 57.0,
   "error": 0.4,
   "type": "ring closure (ring of 3)"
  },
  {
   "product": "C=C(C=C=O)OCCC",
   "reaction_energy": -34.2,
   "barrier": 59.3,
   "error": 0.4
  },
  {
   "product": "C=C1OCC(C)/C1=C/O",
   "reaction_energy": -44.1,
   "barrier": 61.2,
   "error": 2.0
  },
  {
   "product": "CC1=C=C(O)CCCO1",
   "reaction_energy": -21.5,
   "barrier": 79.1,
   "error": 0.4
  }
 ]
}

{
 "reactant": "C/N=C/C(Cl)CF",
 "reactions_kcal_mol": [
  {
   "product": "CNC(Cl)/C=C/F",
   "reaction_energy": 2.4,
   "barrier": 58.2,
   "error": 0.5
  },
  {
   "product": "CN/C=C(/Cl)CF",
   "reaction_energy": 4.8,
   "barrier": 61.8,
   "error": 0.5,
   "type": "[1,3] hydrogen shift"
  },
  {
   "product": "C/N=C/C=C/F.Cl",
   "reaction_energy": 14.2,
   "barrier": 62.1,
   "error": 0.5,
   "type": "loss of hydrogen chloride"
  },
  {
   "product": "C=C(Cl)/C=N/C.F",
   "reaction_energy": 10.5,
   "barrier": 63.8,
   "error": 0.5,
   "type": "loss of hydrogen fluoride"
  },
  {
   "product": "C=N/C=C/CF.Cl",
   "reaction_energy": 18.0,
   "barrier": 65.5,
   "error": 0.5,
   "type": "loss of hydrogen chloride"
  },
  {
   "product": "CN=C=CCF.Cl",
   "reaction_energy": 23.3,
   "barrier": 76.7,
   "error": 0.5,
   "type": "loss of hydrogen chloride"
  },
  {
   "product": "C/N=C/CC(F)Cl",
   "reaction_energy": -2.7,
   "barrier": 77.1,
   "error": 0.5
  }
 ]
}